Calculated reaction path (gas phase, no zero-point energy; machine-learned potential, ±0.03 eV)

C/N=C(\F)C1=NSSC1C → C/C=C(N=S=S)/C(F)=N/C (ring opening)

Start (Å)
C 1.81 0.79 -2.14
N 1.12 0.27 -0.96
C 0.28 1.01 -0.39
F 0.00 2.26 -0.80
C -0.46 0.59 0.80
N -1.31 1.39 1.33
S -2.09 0.81 2.68
S -0.79 -0.78 3.03
C -0.33 -0.84 1.28
C -1.23 -1.75 0.44
H 2.65 0.14 -2.36
H 2.16 1.81 -1.98
H 1.13 0.79 -2.99
H 0.71 -1.16 1.24
H -1.16 -2.77 0.79
H -2.26 -1.42 0.52
H -0.92 -1.70 -0.60

Saddle point (Å), 1.57 eV above the start
C 2.09 1.25 -1.95
N 1.20 0.45 -1.13
C 0.31 1.04 -0.46
F 0.12 2.37 -0.51
C -0.61 0.35 0.46
N -1.58 1.09 1.01
S -1.97 0.79 2.53
S -1.13 -0.88 3.14
C -0.36 -1.01 0.76
C -1.40 -2.06 0.56
H 3.01 0.70 -2.10
H 2.31 2.23 -1.52
H 1.63 1.41 -2.93
H 0.66 -1.33 0.58
H -1.24 -2.91 1.22
H -2.40 -1.67 0.72
H -1.32 -2.40 -0.48

Product (Å), 0.90 eV from the start
C 2.31 1.52 -1.71
N 1.28 0.61 -1.23
C 0.45 1.00 -0.39
F 0.42 2.26 0.11
C -0.60 0.14 0.21
N -1.66 0.85 0.80
S -2.12 0.68 2.27
S -1.21 -0.56 3.40
C -0.54 -1.20 0.08
C -1.58 -2.17 0.51
H 3.27 1.00 -1.65
H 2.37 2.46 -1.16
H 2.12 1.73 -2.76
H 0.33 -1.57 -0.45
H -1.24 -2.72 1.39
H -2.52 -1.69 0.75
H -1.75 -2.90 -0.28

Changing bonds at start, saddle and product (Å; atoms numbered as listed): S8–C9 1.81, 2.50, 3.45


C/N=C(\[O-])CC#N → C=N[C-](O)CC#N ([1,4] hydrogen shift)

Start (Å)
C -0.37 -2.12 0.30
N 0.22 -0.84 0.65
C 0.07 0.04 -0.30
O -0.48 -0.06 -1.43
H -0.22 -2.82 1.13
H 0.08 -2.55 -0.60
H -1.44 -2.04 0.10
C 0.71 1.41 0.04
C -0.27 2.49 0.11
N -1.02 3.37 0.20
H 1.22 1.34 0.99
H 1.42 1.66 -0.75

Saddle point (Å), 2.13 eV above the start
C -0.42 -2.15 0.44
N 0.31 -0.94 0.79
C 0.15 -0.05 -0.12
O -0.65 -0.26 -1.19
H -0.47 -2.81 1.30
H 0.09 -2.68 -0.38
H -1.10 -1.14 -0.81
C 0.71 1.33 0.02
C -0.31 2.38 0.10
N -1.09 3.24 0.19
H 1.31 1.35 0.92
H 1.36 1.58 -0.83

Product (Å), 2.02 eV from the start
C -0.44 -2.06 0.66
N 0.27 -0.92 0.78
C 0.48 -0.14 -0.24
O -0.22 -0.34 -1.44
H -0.52 -2.69 1.54
H -0.63 -2.53 -0.30
H -1.03 -0.80 -1.17
C 0.83 1.30 0.00
C -0.36 2.16 0.20
N -1.30 2.82 0.33
H 1.43 1.35 0.91
H 1.40 1.72 -0.82

Changing bonds at start, saddle and product (Å; atoms numbered as listed): C1–H7 1.10, 1.75, 2.30; O4–H7 2.68, 1.06, 0.98